Computed reactions, easiest found (electronic energies, gas phase; products apart, ions in contact)

O[C@]1(S)CC[C@@H]1NS
  O.S=C1CCC1NS   Ea = 152 ± 2 kJ/mol   energy change 51 ± 2 kJ/mol
  O=C1CCC1NS.S   Ea = 217 ± 2 kJ/mol   energy change 37 ± 2 kJ/mol
  OC1=CCC1NS.S   Ea = 262 ± 3 kJ/mol   energy change 98 ± 2 kJ/mol
  CCC(NS)C(O)=S   Ea = 274 ± 2 kJ/mol   energy change -72 ± 2 kJ/mol
  CCC(NS)C(=O)S   Ea = 316 ± 2 kJ/mol   energy change -80 ± 2 kJ/mol
CC1=CCCC1OC#CO
  CC1=CCCC1C(O)=C=O   Ea = 71 ± 2 kJ/mol   energy change -166 ± 2 kJ/mol
  C/C(=C\OC#CO)C1CC1   Ea = 320 ± 9 kJ/mol   energy change 114 ± 2 kJ/mol
CC(=O)C(F)N(C)O
  CN1O[C@](C)(O)[C@H]1F   Ea = 209 ± 2 kJ/mol   energy change 43 ± 2 kJ/mol
  C/N=C(\F)C(C)=O.O   Ea = 258 ± 2 kJ/mol   energy change -115 ± 2 kJ/mol
  C=NC(F)C(C)=O.O   Ea = 258 ± 3 kJ/mol   energy change -84 ± 2 kJ/mol
  C/N=C(/F)C(C)=O.O   Ea = 261 ± 2 kJ/mol   energy change -100 ± 2 kJ/mol
  C/C(O)=C\F.C=NO   Ea = 265 ± 2 kJ/mol   energy change 113 ± 2 kJ/mol
  C=C(O)C(F)N(C)O   Ea = 297 ± 2 kJ/mol   energy change 43 ± 2 kJ/mol
  C/C(O)=C(\F)N(C)O   Ea = 319 ± 2 kJ/mol   energy change 48 ± 2 kJ/mol
CNC#CCSOCCO
  C=C=C(NC)SOCCO   Ea = 156 ± 3 kJ/mol   energy change -19 ± 3 kJ/mol
  C=COSCC#CNC.O   Ea = 314 ± 3 kJ/mol   energy change 51 ± 3 kJ/mol
O=C1[C@H](Br)[C@H]2N=C2N1O
  N=C1C=C(Br)C(=O)N1O   Ea = 180 ± 3 kJ/mol   energy change -269 ± 3 kJ/mol
COC[S+]1CC1OC(F)(F)F
  C[O+]1CSC(OC(F)(F)F)C1   Ea = 131 ± 3 kJ/mol   energy change 1 ± 3 kJ/mol
  C=COC(F)(F)F.COC=[SH+]   Ea = 197 ± 3 kJ/mol   energy change 19 ± 3 kJ/mol
  C=[O+]CSC(C)OC(F)(F)F   Ea = 208 ± 3 kJ/mol   energy change 4 ± 3 kJ/mol
  C=O.C[O+](C1CS1)C(F)(F)F   Ea = 312 ± 3 kJ/mol   energy change 147 ± 3 kJ/mol
C=C(C)C(Cl)C#CCO
  CC1=CC(Cl)=C(CO)C1   Ea = 227 ± 9 kJ/mol   energy change -164 ± 3 kJ/mol
  CC1(C)C(=C=CO)C1Cl   Ea = 227 ± 3 kJ/mol   energy change 47 ± 3 kJ/mol
  C=C=C.OCC=C=CCl   Ea = 300 ± 3 kJ/mol   energy change 160 ± 3 kJ/mol
  CC1=CC(CO)=CC1Cl   Ea = 305 ± 3 kJ/mol   energy change -153 ± 3 kJ/mol
  C=C(C)C1(Cl)C=C1CO   Ea = 309 ± 3 kJ/mol   energy change 45 ± 3 kJ/mol
  C[C@H]1COCC#C[C@@H]1Cl   Ea = 345 ± 3 kJ/mol   energy change 48 ± 3 kJ/mol
O=C1C=C(Cl)C1
  C=C(Cl)C=C=O   Ea = 110 ± 2 kJ/mol   energy change -8 ± 2 kJ/mol
  OC1=CC(Cl)=C1   Ea = 385 ± 2 kJ/mol   energy change 203 ± 2 kJ/mol